Partners for CC#Cc1ccco1: lowest calculated barriers found (gas phase, no zero-point energy; relative to separate molecules; closed-shell steps only; ±0.6 kcal/mol)

| partner | products | barrier (kcal/mol) | reaction energy (kcal/mol) |
|---|---|---|---|
| cyclopentadiene | CC#CC1=C[C@@H]2[C@H](O1)[C@H]1C=C[C@@H]2C1 | 23.8 | -14.2 |
| hydroxyborane | CC#CC1=CC(BO)CO1 | 26.2 | -13.1 |
| isoprene | CC1=CCC(C)=C(c2ccco2)C1 | 26.2 | -58.1 |
| vinyl alcohol | CC#C[C@@]12C=C[C@@H](C[C@H]1O)O2 | 26.9 | -7.5 |
| hydrogen chloride | CC#CC1(Cl)C=CCO1 | 29.6 | +6.0 |
| formic acid | CC#C[C@@]12C=C[C@@H](O1)[C@H](O)O2 | 38.9 | +22.9 |
| methanethiol | CC#C[C@@H]1C=C[C@@H](SC)O1 | 41.1 | +0.6 |
| hydroxylamine | C/C(=C\c1ccco1)ON | 49.1 | -31.6 |